Calculated barriers (gas phase, electronic energies; relative to separate molecules; closed-shell steps only; from a machine-learned potential)

product, barrier (kJ/mol)

Start: CC(N)(Cl)CCON
CC(=N)CCON.Cl	90 ± 2  (loss of hydrogen chloride)
CC(N)(CCl)CON	260 ± 2
C=C(N)CCON.Cl	320 ± 2  (loss of hydrogen chloride)


Start: FC1([SiH3])CC1.O=C1CCSN1
O=CCCSN[SiH2]C1(F)CC1	149 ± 3
OC1([SiH2]C2(F)CC2)CCSN1	253 ± 3  (addition)
O=C(CCS)N[SiH2]C1(F)CC1	298 ± 9


Start: CCC1(F)NBC(N)=C1C
CCC1=NBC(N)=C1C.F	203 ± 3  (loss of hydrogen fluoride)
C=C.CC1=C(F)N[BH2-]C1=[NH2+]	265 ± 3  (loss of ethylene)
CC[C@]1(F)NBC(=N)[C@H]1C	320 ± 3  ([1,3] hydrogen shift)


Start: CC/N=C(/Br)SC
C.C/C=N/C(=S)Br	286 ± 2  (loss of methane)
C.C/C=N\C(=S)Br	293 ± 2  (loss of methane)
C=C.CSC(=N)Br	301 ± 2  (loss of ethylene)


Start: CP(C)(=O)[C@H]1CCC[C@H]1C=O
C=P1(C)OC(O)C2CCCC21	175 ± 3
CP(C)(O)=C1CCCC1C=O	235 ± 3  ([1,3] hydrogen shift)
C=P(C)(O)C1CCCC1C=O	246 ± 3  ([1,3] hydrogen shift)
CP1(C)(O)C2CC(C=O)C1C2	298 ± 3


Start: CC[C@H]1[C@H](C)N1O
C/C=C/C(C)NO	237 ± 2
C=CC(CC)NO	248 ± 2
CCC1=NC1C.O	277 ± 2  (loss of water)
CCC1N=C1C.O	277 ± 2  (loss of water)


Start: COP(=O)(OC)O[C@H]1CCC[C@@H]1C(N)=O
COP(=O)(OC)O[C@H]1CCC[C@@H]1C(=N)O	204 ± 4  ([1,3] hydrogen shift)
CCC/C(=C/OP(=O)(OC)OC)C(N)=O	512 ± 4


Start: CCCC(=O)/C=C(\[O-])CC1CC1
CCCC(=O)C/C([O-])=C/C1CC1	284 ± 2  ([1,3] hydrogen shift)
CCCC(=O)C/C([O-])=C\C1CC1	305 ± 2  ([1,3] hydrogen shift)
CC/C=C(/[O-])CC(=O)CC1CC1	309 ± 2  ([1,3] hydrogen shift)


Start: CCNC=C(CC)CC
C/C=C(\C=N\CC)CC.[H][H]	279 ± 3  (loss of hydrogen)
C.C=C(/C=N/CC)CC	287 ± 3  (loss of methane)
CCN1CC1(CC)CC	306 ± 3
C.C=NC=C(CC)CC	360 ± 9  (loss of methane)


Start: CC[C@H](C)N[C@](C)(F)CCl
C=C(CCl)NC(C)CC.F	156 ± 3  (loss of hydrogen fluoride)
CCC(C)/N=C(/C)CCl.F	191 ± 3  (loss of hydrogen fluoride)
C/C=C/C.CC(N)(F)CCl	349 ± 3
CC(=N)CCl.CCC(C)F	350 ± 3
C.CCC(C)/N=C(\F)CCl	454 ± 3  (loss of methane)


Start: COC(=O)[C@H]1CCC[C@@H]1N[N+](=O)[O-]
COC(=O)[C@H]1CCC[C@@H]1/N=[N+](\[O-])O	161 ± 4  ([1,3] hydrogen shift)
COC(=O)C1CCCC1=N.O=NO	215 ± 4
COC(=O)[C@H]1CCC[C@@H]1O[N+](=N)[O-]	291 ± 4  ([1,3] shift of a group)


Start: COC(C)(C)C(C)(Cl)CO
C=C(CO)C(C)(C)OC.Cl	189 ± 3  (loss of hydrogen chloride)
COC(C)(C)/C(C)=C\O.Cl	203 ± 3  (loss of hydrogen chloride)
COC(C)(C)/C(C)=C/O.Cl	207 ± 3  (loss of hydrogen chloride)
C=O.CC(C)C(C)(Cl)CO	353 ± 9  (loss of formaldehyde)
C=O.COC(C)(C)C(C)Cl	409 ± 3  (loss of formaldehyde)